Lowest calculated barriers found (gas phase, electronic energies; products apart; closed-shell steps only; from a machine-learned potential, ±0.5 kcal/mol)

Reactions of C#CC(C)(C)C=O
1. C#CC(=C)C.C=O; barrier 77 kcal/mol; energy change +29 kcal/mol  (loss of formaldehyde)
2. C#C.C=C(C)C=O; barrier 105 kcal/mol; energy change +23 kcal/mol  (loss of acetylene)